Easiest reactions found, calculated (electronic energies, gas phase; products apart)

CCSC(C=O)(CC)OC
  CC/C(=C/O)OC.CC=S   barrier 45 ± 1 kcal/mol; ΔE = 25 ± 1 kcal/mol
  C=O.CCS/C(=C\O)CC   barrier 57 ± 1 kcal/mol; ΔE = 12 ± 1 kcal/mol
  CCC(=C=O)OC.CCS   barrier 62 ± 2 kcal/mol; ΔE = 31 ± 1 kcal/mol
  CC[C]SCC.CO.[C-]#[O+]   barrier 71 ± 1 kcal/mol; ΔE = 59 ± 1 kcal/mol
  C/C=C(/OC)SCC.C=O   barrier 75 ± 1 kcal/mol; ΔE = 25 ± 1 kcal/mol